Computed reactions and their energies (electronic energies, gas phase; reactants and products apart; closed-shell steps only)

product, reaction energy (kcal/mol)

Reactions of C=C1OC2CN12.C=NC(C)CC
CC/C(C)=N/CC[C@@H]1O[C@H]2CN12	-29.2 ± 0.8

Reactions of C#C[SiH3].O=[N+]([O-])O
ON1OC=C([SiH3])O1	-14.8 ± 0.5
C#C.O=[N+]([O-])O[SiH3]	-10.5 ± 0.5
C#C[SiH2]O[N+](=O)[O-].[H][H]	-15.3 ± 0.5
C#C[SiH2]O.O=[NH+][O-]	-57.5 ± 0.5

Reactions of C#CC(=C)C.FB(F)F
C=C(C)/C(F)=C/B(F)F	-1.9 ± 0.6
C#CC(C)(F)CB(F)F	+19.6 ± 0.6
C=C(C)/C(=C/F)B(F)F	+5.5 ± 0.6
C#CC(C)(CF)B(F)F	+23.7 ± 0.6
CC(=C=CB(F)F)CF	+14.7 ± 0.6
C#C/C(C)=C\B(F)F.F	+29.6 ± 0.6

Reactions of C=CCC1=NCC1(C)C
C=CCC(N=C)=C(C)C	+0.6 ± 0.7
C[C@@H]1C[C@]12N=CC2(C)C	+8.1 ± 0.6

Reactions of C#CC(F)F.F
C=C(F)C(F)F	-29.3 ± 0.4
F/C=C/C(F)F	-29.8 ± 0.4

Reactions of CC(=O)NC(=O)CCC(=O)c1ccc(C(F)(F)F)cc1
C.O=C=NC(=O)CCC(=O)c1ccc(C(F)(F)F)cc1	+13.5 ± 1.4

Reactions of O=CCCC(=O)c1ccc(Cl)cc1
OC1CC=C(c2ccc(Cl)cc2)O1	+4.3 ± 0.9
O=C1CC=COC12C=CC(Cl)=CC2	+34.0 ± 0.9
ClC1=C[C@@H]2O[C@@H]3CCC(=C2C=C1)O3	+55.0 ± 0.9
O=CC/C=C(\O)c1ccc(Cl)cc1	+9.4 ± 0.9
C=CC(=O)c1ccc(Cl)cc1.C=O	+33.5 ± 0.9
O=C1CCC(=O)C2C=C1CC=C2Cl	+46.0 ± 0.9

Reactions of C#CC(=O)OC.C=[N+](C)[O-]
COC(=O)C1=CON(C)C1	-54.7 ± 0.7
COC(=O)C1=CCN(C)O1	-49.5 ± 0.7
C#CC(=O)OCN(C)OC	-13.1 ± 0.7
C#CC(=O)OOC.C=NC	+31.2 ± 0.7

Reactions of CCCCOC(=O)C(C)=O
C=CCC.CC(=O)C(=O)O	+14.1 ± 0.4
C=C(O)C(=O)OCCCC	+3.7 ± 0.4

Reactions of C#CC(C)C.FB(F)F
CC(C)/C(F)=C/B(F)F	-1.4 ± 0.6
CC(C)/C(=C/F)B(F)F	+5.0 ± 0.6
CC(C)C#CB(F)F.F	+21.7 ± 0.6
C#CC(C)CB(F)F.F	+31.6 ± 0.6
CC(C)/C(=C\F)B(F)F	+2.3 ± 0.6

Reactions of C=CC(C)(CO)/N=C\Cl
Cl.[C-]#[N+]C(C)(C=C)CO	+14.6 ± 0.6

Reactions of CC(=O)CCC(=O)CN
CC1=CCC(O)(CN)O1	+4.4 ± 0.6
CC1(O)CC=C(CN)O1	+8.3 ± 0.6
CC1(O)CC/C(=C\N)O1	+7.7 ± 0.6
CC(=O)CC/C(O)=C\N	+10.9 ± 0.6
CC(=O)C/C=C(\O)CN	+9.6 ± 0.6
CCC(=O)CNC(C)=O	-13.1 ± 0.6